Ring closure (ring of 5), calculated (gas phase, no zero-point energy; closed-shell steps only)

(barrier, reaction energy; eV)
- Clc1cnc[c-]1[SH+]C1=CSC1 → ClC1=C2[SH+][C-]3CSC3C2N=C1: 1.94 ± 0.03, 0.92 ± 0.03
- C=COC#CC(=C)C → C=C(C)C1=[C-][O+]=CC1: 1.95 ± 0.01, 0.78 ± 0.01
- CN(N)CC(=N)N=O → CN1C/C(=N/[O-])N[NH2+]1: 2.34 ± 0.03, 1.88 ± 0.02
- C=NC(=C)C(C)N=C → C=C1[N-]C[N+](=C)C1C: 1.38 ± 0.02, 1.32 ± 0.02
- C=C1CNC=CN1 → [CH-]1[NH+]=C2CNC1C2: 3.24 ± 0.02, 2.50 ± 0.02